Calculated relative energies of isomers, kJ/mol (gas phase, no zero-point energy; best shapes found; ±2 kJ/mol)

| isomer | energy |
|---|---|
| Cn1nc(N)c(C#N)c1N | 0 |
| C=N/C(N)=C(/C#N)C(=N)N | 57 |
| Cn1[nH]c(=N)c(C#N)c1N | 81 |
| CN1N=C([NH-])C(C#N)C1=[NH2+] | 178 |
| CN1NC(=N)C(=C=N)C1=N | 200 |
| C[NH+]1NC(=N)[C-](C#N)C1=N | 219 |

| isomer | energy |
|---|---|
| C=CCNOC(C)=O | 0 |
| CC1(O)CC=CNO1 | 2 |
| C[C@@]12C[C@@H](CNO1)O2 | 78 |
| C=C(C)ONCC=O | 92 |
| C=C1CC(CNO)O1 | 124 |
| CC1=CC(CNO)O1 | 142 |

| isomer | energy |
|---|---|
| C=NCCC(=C)Cl | 0 |
| C=C1CCN1CCl | 10 |
| C=C1CC[NH+]1[CH-]Cl | 270 |

| isomer | energy |
|---|---|
| Bn1ccc([SiH3])c1O | 0 |
| BC1([SiH3])C=CNC1=O | 70 |
| BC1=C(O)N=CC1[SiH3] | 103 |
| BC1([SiH3])C=CN=C1O | 112 |

| isomer | energy |
|---|---|
| C[C@@H](N)[C@H]1CN=C[C@@H]1C | 0 |
| C=C1[C@@H](C)[C@H](N)N[C@@H]1C | 13 |
| C=C1[C@H](N)C[C@H](N)[C@@H]1C | 15 |
| C=C([C@@H](C)N)[C@@H](C)C=N | 62 |
| C[C@@H](N)[C@@]1(C)N=C[C@@H]1C | 78 |

| isomer | energy |
|---|---|
| C=C(CO)C/C(C)=N\C | 0 |
| C=N[C@@]1(C)C[C@]1(C)CO | 42 |
| C=N[C@@H](C)C[C@]1(C)CO1 | 43 |

| isomer | energy |
|---|---|
| OC1C=CCC(Cl)=C1 | 0 |
| OC1=C[C@@H]2C[C@]2(Cl)C1 | 43 |
| ClC1=C[C@@H]2O[C@@H]2CC1 | 50 |
| Cl[C@@H]1CC=C[C@H]2O[C@@H]12 | 53 |
| C=C(Cl)C/C=C\C=O | 58 |
| C=CC/C(Cl)=C\C=O | 59 |

| isomer | energy |
|---|---|
| COC1C(=O)CC=C1C | 0 |
| COC1=C(O)CC=C1C | 32 |
| COC1C(C)=CC=C1O | 52 |
| C=C1[C@@H](OC)[C@@]2(O)C[C@@H]12 | 186 |

| isomer | energy |
|---|---|
| OCC1CCO[SiH2]1 | 0 |
| C/C=C(/CO)[SiH2]O | 11 |
| C=C(CO)[SiH2]OC | 66 |

| isomer | energy |
|---|---|
| CC/C(=C/C=O)NC | 0 |
| CCC(/C=C\O)=N/C | 67 |
| C=N/C(=C\CO)CC | 89 |